Isomers, calculated energies in kcal/mol (electronic energies, gas phase; best shapes found; from a machine-learned potential)

isomer,energy
C=C(C=O)C(C)(C)C,0.0
CC1(C)CC1(C)C=O,6.1 ± 0.3
CC(C)(C)C1=COC1,27.1 ± 0.3
CC(C)(C)C1=CC1O,38.0 ± 0.3

isomer,energy
C/C(=C/S)C(=O)SN,0.0
CC(C=S)C(=O)SN,4.4 ± 0.6
CC1(CS)NSC1=O,5.2 ± 0.6
C/C(C=S)=C(/O)SN,5.4 ± 0.6
C/C(C=S)=C(\[O-])[SH+]N,26.2 ± 0.6

isomer,energy
OC1CCC=[O+]1,0.0
C=CC/[O+]=C\O,14.9 ± 0.2
O[C@H]1C[C@H]2C[O+]21,36.7 ± 0.2

isomer,energy
[N-]=[N+]=NCC(=O)CS,0.0
N=N/N=C/C(=O)CS,11.9 ± 0.6
O=C1CN=NN=[SH]C1,49.2 ± 0.6